Reactions found by calculation (gas phase, electronic energies; products apart; machine-learned potential, ±0.6 kcal/mol)

reactant: C=C[C:1]1(C)[CH2:2][C:3](=O)[N:4]1C
product: C=C[C:1](C)=[CH2:2].C[N:4]=[C:3]=O
bonds: broken C1-N4, C2-C3
barrier: 47.1 kcal/mol
reaction energy: 13.6 kcal/mol

reactant: C[C:2]1(C=[CH2:1])CC(=O)[N:3]1[CH3:4]
product: C/[C:2](=C\[CH3:1])CC(=O)[N:3]=[CH2:4]
bonds: broken C2-N3, C4-H5; formed C1-H5
barrier: 49.4 kcal/mol
reaction energy: 5.9 kcal/mol

reactant: C[C:2]1(C=[CH2:1])CC(=O)[N:3]1[CH3:4]
product: C/[C:2](=C/[CH3:1])CC(=O)[N:3]=[CH2:4]
bonds: broken C2-N3, C4-H5; formed C1-H5
barrier: 49.5 kcal/mol
reaction energy: 5.5 kcal/mol

reactant: C=CC1(C)[CH2:1][C:2](=O)[N:3]1C
product: C=CC(C)([CH:1]=[C:2]=O)[NH:3]C
bonds: broken C1-H4, C2-N3; formed N3-H4
barrier: 82.1 kcal/mol
reaction energy: 23.6 kcal/mol

reactant: CC1([CH:2]=[CH2:1])CC(=O)N1[CH3:3]
product: CC12CC(=O)N1[CH2:3][CH2:1][CH2:2]2
bonds: broken C3-H4; formed C1-C3, C2-H4
barrier: 97.0 kcal/mol
reaction energy: -14.2 kcal/mol